Easiest reactions found, calculated (gas phase, no zero-point energy; reactants and products apart; from a machine-learned potential)

Reactions of C#CC(SN)C(N)(CC)CC
1. C=C=CC(N)(CC)CC.N=S; barrier 42.9 ± 0.8 kcal/mol   ΔE = +36.2 ± 2.1 kcal/mol
2. C=C=CSN.CCC(=N)CC; barrier 43.2 ± 0.8 kcal/mol   ΔE = +12.1 ± 0.8 kcal/mol
3. C=C1C(C(N)(CC)CC)S1=N; barrier 46.2 ± 0.8 kcal/mol   ΔE = +28.7 ± 0.8 kcal/mol
4. CCC(N)(C=C=CSN)CC; barrier 54.5 ± 0.8 kcal/mol   ΔE = -3.4 ± 0.8 kcal/mol  ([1,3] shift of a group)
5. CCC1(N)C(C)C[C-]2C1[S+]2N; barrier 74.9 ± 2.1 kcal/mol   ΔE = +21.5 ± 0.8 kcal/mol
6. C=C1CC[C@](N)(CC)[C@@H]1SN; barrier 82.9 ± 0.8 kcal/mol   ΔE = -31.6 ± 0.8 kcal/mol

Reactions of COC[C@]12SC[C@H]1C2=O
1. COCC1=[S+]CC=C1[O-]; barrier 3.0 ± 0.6 kcal/mol   ΔE = -17.9 ± 0.6 kcal/mol  (ring opening)

Reactions of C=CC(=C)C.CSCC(N)=O
1. C=CC(C)(C)OC(=N)CSC; barrier 41.6 ± 0.8 kcal/mol   ΔE = +1.2 ± 0.8 kcal/mol  (addition)
2. C/C=C(/C)CC(SC)C(N)=O; barrier 47.2 ± 2.1 kcal/mol   ΔE = -20.3 ± 0.8 kcal/mol  (addition)
3. C=CC(C)COC(=N)CSC; barrier 48.4 ± 0.8 kcal/mol   ΔE = +2.4 ± 0.8 kcal/mol  (addition)
4. C=CC(C)CO/C(N)=C/SC; barrier 51.9 ± 0.8 kcal/mol   ΔE = +10.8 ± 0.8 kcal/mol  (addition)